Computed reactant, transition state and product (electronic energies, gas phase; machine-learned potential, ±0.5 kcal/mol)

C=NC(C)(Br)CC → Br.C=N/C(C)=C/C (loss of hydrogen bromide)

17
reactant, positions in Å
C 0.707 -2.377 -0.206
N 0.690 -1.118 -0.320
C -0.030 -0.245 0.542
C 0.956 0.663 1.255
Br -1.058 -1.183 2.010
C -1.087 0.509 -0.265
C -0.502 1.385 -1.368
H 0.165 -2.907 0.577
H 1.290 -2.946 -0.920
H 1.546 1.198 0.514
H 1.629 0.073 1.874
H 0.426 1.374 1.883
H -1.767 -0.229 -0.693
H -1.666 1.115 0.429
H -1.309 1.844 -1.935
H 0.111 0.801 -2.050
H 0.110 2.186 -0.959

17
transition state, 31.2 kcal/mol above the reactant
C 0.146 -2.595 0.270
N 0.682 -1.608 -0.313
C 0.515 -0.294 -0.195
C 1.523 0.452 0.602
Br -1.851 -0.306 2.153
C -0.651 0.330 -0.690
C -0.686 1.819 -0.942
H -0.576 -2.443 1.073
H 0.430 -3.590 -0.046
H 1.935 1.283 0.032
H 2.318 -0.202 0.943
H 0.985 0.856 1.465
H -1.224 -0.285 -1.376
H -1.208 0.128 0.403
H -1.719 2.144 -1.030
H -0.166 2.083 -1.862
H -0.242 2.372 -0.117

17
product, 17.3 kcal/mol relative to the reactant
C -0.142 -2.494 0.089
N 0.839 -1.724 -0.151
C 0.624 -0.328 -0.133
C 1.597 0.390 0.748
Br -2.026 0.411 2.337
C -0.317 0.232 -0.914
C -0.592 1.692 -1.092
H -1.136 -2.124 0.350
H 0.010 -3.566 0.036
H 1.477 1.468 0.708
H 2.611 0.132 0.447
H 1.473 0.065 1.781
H -0.903 -0.444 -1.527
H -1.275 0.217 1.133
H -1.636 1.915 -0.862
H -0.421 1.987 -2.127
H 0.027 2.317 -0.455

Bond lengths, start to saddle to product (Å; atoms in order): C3-Br5 2.02, 3.33, 3.70; C6-H14 1.09, 1.24, 2.26; Br5-H14 2.85, 1.91, 1.43